Easiest reactions found, calculated (electronic energies, gas phase; products apart; closed-shell steps only; ±0.6 kcal/mol)

C/N=C(\C)C(O)COC

| product | reaction energy (kcal/mol) | barrier (kcal/mol) | kind |
|---|---|---|---|
| CN/C(C)=C(/O)COC | 7 | 66 | [1,3] hydrogen shift |
| C=C(O)/C(C)=N/C.CO | 8 | 70 | loss of methanol |
| C/N=C(C)/C=C/OC.O | 11 | 74 | loss of water |
| C/N=C(\C)C(CO)OC | 2 | 86 |  |
| C=N/C(C)=C\COC.O | 18 | 92 | loss of water |
| C/C=N\C.COCC=O | 24 | 101 |  |
| C/N=C(\C)C=O.COC | 18 | 102 |  |